Calculated reactions, lowest barriers found (gas phase, electronic energies; products apart; closed-shell steps only; machine-learned potential, ±1 kcal/mol)

reactant: N#Cc1ccc(C(O)(O)CCO)cc1
product: CCO.N#Cc1ccc(C(=O)O)cc1
barrier: 85.9 kcal/mol
reaction energy: 1.4 kcal/mol